Calculated relative energies of isomers, kcal/mol (gas phase, no zero-point energy; best shapes found; machine-learned potential, ±0.6 kcal/mol)

CC[C@@H]1C(Cl)=C(S)[C@H](C)[C@@H]1Br  0.0
C/C=C(S)/C(Cl)=C(/CC)CBr  16.3
CCC(=S)/C(Cl)=C(/CC)CBr  16.6
CC/C(S)=C(Cl)\C(=C\Br)CC  18.0
CCC(=C/Br)/C(Cl)=C(/S)CC  18.3
CC[C@@]1(CBr)C(Cl)=C(S)[C@@H]1C  20.0

CN1CC(O)CC1(C)C  0.0
C=NCC(CO)C(C)C  12.4
CN1CC(CO)C1(C)C  18.5

NN/C(C=O)=C(/N)Cl  0.0
N=C(Cl)/C(=C/O)NN  3.2
N=C(Cl)C(C=O)NN  3.3
N=C(Cl)/C(=C\O)NN  5.8
N[C@@]1(Cl)NN[C@H]1C=O  11.8

CCC(CC)=C(C)Cl  0.0
C/C=C(/CC)CCCl  2.3
C=C[C@@H](CC)[C@H](C)Cl  2.4
CCC1(C(C)Cl)CC1  7.2
CCC1(CCCl)CC1  10.1